Computed activation energies (electronic energies, gas phase; relative to separate molecules; closed-shell steps only)

From O[C@@]1(Cl)[C@H]2C[C@H](O2)[C@H]1[SiH3]
* Cl.O=C1[C@H]2C[C@H](O2)[C@H]1[SiH3], barrier 35.3 ± 0.6 kcal/mol  (loss of hydrogen chloride)
* C=C[C@@H]([SiH3])[C@](O)(Cl)C=O, barrier 48.4 ± 2.1 kcal/mol
* C=C[C@@](O)(Cl)[C@H]([SiH3])C=O, barrier 56.3 ± 2.1 kcal/mol
* O[C@@H]1CC=C([SiH3])[C@]1(O)Cl, barrier 63.8 ± 0.6 kcal/mol
* O=C(Cl)[C@H]1C[C@@H](C[SiH3])O1, barrier 75.8 ± 0.6 kcal/mol

From C[C@H](C#C[C@@](C)(O)CCl)CN
* C=C(C)C#CC(C)(O)CCl.N, barrier 66.5 ± 0.8 kcal/mol  (loss of ammonia)
* CC(=C=C=C(C)CCl)CN.O, barrier 73.5 ± 0.8 kcal/mol  (loss of water)
* C#CC(C)CN.CC(=O)CCl, barrier 82.5 ± 0.8 kcal/mol
* CC(=O)C#CC(C)CN.CCl, barrier 93.3 ± 0.8 kcal/mol  (loss of chloromethane)
* C#CC(C)CN.C/C(O)=C\Cl, barrier 97.0 ± 0.8 kcal/mol

From COC(C#CCBr)CBr
* BrCC=C=CCBr.C=O, barrier 47.6 ± 0.7 kcal/mol  (loss of formaldehyde)
* Br.C=C=C=C(CBr)OC, barrier 53.8 ± 0.7 kcal/mol  (loss of hydrogen bromide)
* COCC(Br)C#CCBr, barrier 59.0 ± 0.7 kcal/mol
* Br.C=C(C#CCBr)OC, barrier 60.4 ± 0.7 kcal/mol  (loss of hydrogen bromide)
* COC(Br)CC#CCBr, barrier 65.4 ± 0.8 kcal/mol
* BrC=C=C=CCBr.CO, barrier 68.4 ± 0.7 kcal/mol  (loss of methanol)
* BrCC1=CC1CBr.C=O, barrier 74.2 ± 2.1 kcal/mol  (loss of formaldehyde)

From C[C@]12CC[C@H]1NC(=O)O2
* C[C@]12CC[C@H]1N=C(O)O2, barrier 56.1 ± 0.6 kcal/mol  ([1,3] hydrogen shift)
* CC1=CCC1NC(=O)O, barrier 69.8 ± 0.7 kcal/mol
* C=C1CCC1NC(=O)O, barrier 73.8 ± 0.7 kcal/mol
* C[C@]1(O)CC[C@H]1N=C=O, barrier 80.3 ± 0.7 kcal/mol
* CC(=O)C1CCC(=O)N1, barrier 85.0 ± 0.6 kcal/mol

From CCC1(C)COCS1
* C=C(CC)COCS, barrier 65.4 ± 0.6 kcal/mol
* C/C=C(/C)COCS, barrier 73.1 ± 0.6 kcal/mol
* CCC(C)(C)SC=O, barrier 89.5 ± 2.1 kcal/mol

From CSC1=NC1C.N[C@H]1C[C@H]1S
* CC/N=C(/N[C@H]1C[C@H]1S)SC, barrier 72.1 ± 0.8 kcal/mol